Easiest reactions found, calculated (gas phase, no zero-point energy; reactants and products apart; closed-shell steps only)

reaction, barrier, reaction energy (kcal/mol)
C1CSOCO1.CB1CC(C)O1 -> CB1OSCCOCCC(C)O1 | 52.8 ± 0.9 | -54.8 ± 0.8
C1CSOCO1.CB1CC(C)O1 -> CB1OCCSOCCC(C)O1 | 57.8 ± 0.8 | -56.7 ± 0.8
C1CSOCO1.CB1CC(C)O1 -> CB(OC(C)C)C1COCOS1 | 58.7 ± 0.8 | -22.7 ± 0.8
C1CSOCO1.CB1CC(C)O1 -> CB1OCOSCCCC(C)O1 | 71.1 ± 0.9 | -59.0 ± 0.8
CC1=C(N)N(C)CN1 -> CC1=C([NH-])[NH+](C)CN1 | 56.4 ± 0.6 | 34.6 ± 0.6
CC1=C(N)N(C)CN1 -> CC1=C(N)[NH+](C)C[N-]1 | 58.9 ± 0.6 | 29.2 ± 0.6
CC1=C(N)N(C)CN1 -> CC1=[NH+][CH-]N(C)C1N | 64.4 ± 0.6 | 28.8 ± 0.6
CC1=C(N)N(C)CN1 -> C=NC(C)/C(N)=N/C | 66.0 ± 0.6 | -3.4 ± 0.6
CCN/C(C)=C(/N)CO -> C=C(N)/C(C)=N/CC.O | 35.7 ± 0.6 | -0.8 ± 0.6
CCN/C(C)=C(/N)CO -> C=C.CC(=N)C(N)CO | 58.7 ± 0.6 | 16.2 ± 0.6
CCN/C(C)=C(/N)CO -> CC/N=C(\C)C(N)CO | 60.6 ± 0.6 | -7.3 ± 0.6
CCN/C(C)=C(/N)CO -> CCNC(C)C(=N)CO | 67.3 ± 0.6 | -4.9 ± 0.6
CCN/C(C)=C(/N)CO -> CC/N=C(\C)C(=N)CO.[H][H] | 91.4 ± 0.6 | 21.8 ± 0.6
CC(=S)ON.Cc1cccnn1 -> CC1=NN2C=C[C@H]1S[C@]2(C)ON | 34.2 ± 0.8 | 13.2 ± 0.9
CC(=S)ON.Cc1cccnn1 -> C=C(ON)SC1CC=NN=C1C | 52.2 ± 0.8 | 18.0 ± 0.9
CC(=S)ON.Cc1cccnn1 -> C=C1N=NC=C[C@H]1S[C@H](C)ON | 54.8 ± 0.9 | 27.0 ± 0.8
CC(=S)ON.Cc1cccnn1 -> CC(=S)ON[C@H]1C=CN=N[C@@H]1C | 74.4 ± 0.8 | 16.0 ± 0.8
CS/N=C/CF.ClC1=C(Cl)B1 -> CSN(CCF)B1C(Cl)=C1Cl | 31.5 ± 0.8 | -45.1 ± 0.8
C#C[C@H]1[C@@H]2C[C@H]12.ClC1C=CCO1 -> C=C([C@@H]1[C@H]2C[C@H]21)[C@H]1C=CO[C@@H]1Cl | 37.0 ± 0.9 | -40.3 ± 0.8
C#C[C@H]1[C@@H]2C[C@H]12.ClC1C=CCO1 -> C=C([C@@H]1[C@H]2C[C@H]21)[C@H]1C=CO[C@H]1Cl | 41.3 ± 0.8 | -36.9 ± 0.8
CSC1=CC[C@H](C)[C@]12BN2 -> CSC1=C([BH-]=[NH2+])C(C)C=C1 | 42.5 ± 0.8 | -40.8 ± 0.7
CSC1=CC[C@H](C)[C@]12BN2 -> C[SH+]/[C-]=C/CC(C)C1=NB1 | 87.1 ± 0.7 | 77.5 ± 0.7
C=C(O)C(C)C=C=CC -> C/C=C\[C@H]1CC(=O)[C@H]1C | 40.2 ± 0.4 | -18.3 ± 0.4
C=C(O)C(C)C=C=CC -> CC=C=CC(C)C(C)=O | 57.7 ± 0.4 | -11.7 ± 0.4
C=C(O)C(C)C=C=CC -> C#CCC.C=CC(=C)O | 59.0 ± 0.4 | 24.0 ± 0.4
C=C(O)C(C)C=C=CC -> C=C1O/C(=C/C)CC1C | 68.6 ± 0.4 | -25.3 ± 0.4
C=C=CCS.O=C(CS)CCl -> C=C(CCS)SCC(=O)CCl | 50.0 ± 0.9 | -34.6 ± 0.8
CCNN/C(C)=C/NC -> CC=N.CNCC(C)=N | 33.7 ± 0.6 | -12.9 ± 0.6
CCNN/C(C)=C/NC -> CCN/N=C(\C)CNC | 54.3 ± 0.6 | -10.5 ± 0.6
CCNN/C(C)=C/NC -> C.C=NN/C(C)=C/NC | 90.0 ± 2.1 | 12.1 ± 0.6
C[C@H]1C=N[C@]2(F)CC[C@@H]2C=N1 -> CCC1C=NC(C)=CN=C1F | 56.2 ± 0.8 | -22.3 ± 0.9
C[C@H](S)[C@@]1(ON)CCO1 -> C[C@@H]1S[C@@]1(CCO)ON | 36.8 ± 0.6 | -0.8 ± 0.6
C[C@H](S)[C@@]1(ON)CCO1 -> C=C.CC(S)C(=O)ON | 57.0 ± 0.7 | -2.8 ± 0.6
C[C@H](S)[C@@]1(ON)CCO1 -> C=C(ON)C(C)S.C=O | 59.1 ± 0.7 | 21.1 ± 0.6
C[C@H](S)[C@@]1(ON)CCO1 -> C.NOC1(C=S)CCO1 | 93.2 ± 2.1 | 24.8 ± 0.6